Loss of methanol: 6 computed examples (gas phase, electronic energies; products apart; closed-shell steps only; from a machine-learned potential, ±0.6 kcal/mol)

reaction energy in kcal/mol
C=C(F)[C@H](C)[C@@H](C)OC>>C=CC(C)C(=C)F.CO  19.2
COC(C)(Cl)ON(C)C>>C=C(Cl)ON(C)C.CO  28.4
CO/C(C)=N\C(CO)OC>>C=C=NC(CO)OC.CO  34.0
C[C@](O)(CO)[C@@H](N)S>>CC(=O)C(N)S.CO  16.4
C=C(SC)C(C)(C)OC>>C=C(C)C(=C)SC.CO  16.2
C=CC(C)(CCN)OC>>C=CC(=C)CCN.CO  14.0